Isomers by computed energy, kcal/mol (gas phase, electronic energies; best shapes found; ±0.6 kcal/mol)

C#C[C@@](C)(N)[C@H](C)N < C=C1N[C@@]1(C)[C@H](C)N < C[C@@]12[NH2+][C-]1CC[C@@H]2N
0.0, 4.5, 33.2